Calculated reactions, lowest barriers found (gas phase, electronic energies; products apart; ±0.6 kcal/mol)

Reactant: CCC(=O)N(C)CF
Product: C=NC.CCC(=O)F
Barrier: 52 kcal/mol
Reaction energy: +21 kcal/mol

Reactant: CCC(=O)N(C)CF
Product: C/C=C(\O)N(C)CF
Barrier: 70 kcal/mol
Reaction energy: +23 kcal/mol

Reactant: CCC(=O)N(C)CF
Product: CN1CCCC1=O.F
Barrier: 75 kcal/mol
Reaction energy: -5 kcal/mol

Reactant: CCC(=O)N(C)CF
Product: CC/C(=N\C)OCF
Barrier: 76 kcal/mol
Reaction energy: +19 kcal/mol

Reactant: CCC(=O)N(C)CF
Product: C/N=C\F.CCC=O
Barrier: 89 kcal/mol
Reaction energy: +32 kcal/mol